Easiest reactions found, calculated (gas phase, no zero-point energy; products apart; closed-shell steps only)

Reactant: COCC(c1ccccc1)S(C)(=O)=O
Product: C=S(=O)(O)C(COC)c1ccccc1
Barrier: 274 ± 4 kJ/mol
Reaction energy: +181 ± 4 kJ/mol

Reactant: COCC(c1ccccc1)S(C)(=O)=O
Product: C.COCC(c1ccccc1)=S(=O)=O
Barrier: 388 ± 9 kJ/mol
Reaction energy: +153 ± 4 kJ/mol

Reactant: CC(=O)C(Cl)c1ccccc1
Product: C=C(O)C(Cl)c1ccccc1
Barrier: 295 ± 3 kJ/mol
Reaction energy: +44 ± 3 kJ/mol

Reactant: CC(=O)C(Cl)c1ccccc1
Product: C=C=O.Cl/C=C1\C=CC=CC1
Barrier: 343 ± 3 kJ/mol
Reaction energy: +241 ± 3 kJ/mol

Reactant: CSC(c1ccccc1)c1cccs1
Product: C1=C[C@@H]2CS[C@H](c3cccs3)C2=CC1
Barrier: 369 ± 4 kJ/mol
Reaction energy: +60 ± 4 kJ/mol

Reactant: C[Si](C)(C)C(F)c1ccccc1
Product: CC(c1ccccc1)[Si](C)(C)F
Barrier: 190 ± 4 kJ/mol
Reaction energy: -202 ± 4 kJ/mol

Reactant: C[Si](C)(C)C(F)c1ccccc1
Product: C[Si](C)(C)C1C=CC(=CF)C=C1
Barrier: 358 ± 4 kJ/mol
Reaction energy: +95 ± 4 kJ/mol

Reactant: Clc1ccc(C(c2ccccc2)C2CC2)cc1
Product: ClC1=C[C@@H]2C(=CC1)[C@H](C1CC1)c1ccccc12
Barrier: 369 ± 6 kJ/mol
Reaction energy: +58 ± 5 kJ/mol

Reactant: N#CC(OC(F)(F)F)c1ccccc1
Product: FC(F)(F)OC1(c2ccccc2)C=N1
Barrier: 333 ± 9 kJ/mol
Reaction energy: +133 ± 4 kJ/mol